Isomers, calculated energies in kcal/mol (gas phase, no zero-point energy; best shapes found; from a machine-learned potential, ±0.6 kcal/mol)

isomer,energy
C=C(C)C(Br)C(N)=C=O,0.0
C/C(=C/Br)COC#CN,40.9
C/C(=C/Br)CO[C]C=N,61.8